Calculated relative energies of isomers, kcal/mol (electronic energies, gas phase; best shapes found; machine-learned potential)

| isomer | energy |
|---|---|
| C/N=C1\SC(=N)OC1PC | 0.0 |
| C/N=C(\SC#N)C(O)PC | 10.5 ± 0.7 |
| C=N[C@@]1([C@@H](O)PC)SC1=N | 29.9 ± 0.7 |

---

| isomer | energy |
|---|---|
| C=C(C)/C(=N\C)C(C)=S | 0.0 |
| C=C(C)/C(=N\C)C(=C)S | 1.2 ± 0.6 |
| C=NC(C(=C)S)=C(C)C | 3.3 ± 0.6 |

---

| isomer | energy |
|---|---|
| C/C=C(\Cl)C(=N)OC | 0.0 |
| COC1=C(Cl)C(C)N1 | 27.4 ± 0.6 |
| CO[C@@H]1N2[C@H](C)[C@@]12Cl | 45.4 ± 0.6 |

---

| isomer | energy |
|---|---|
| N#CC(=S)CN | 0.0 |
| N/C=N/C=C=S | 13.0 ± 2.0 |
| NCN=C=C=S | 38.0 ± 2.0 |
| N/C=[NH+]/C#C[S-] | 43.1 ± 2.0 |
| S=C=CN1CN1 | 60.7 ± 2.0 |

---

| isomer | energy |
|---|---|
| CC(=O)CC/C=C/O | 0.0 |
| C=CC(O)OC(=C)C | 17.4 ± 0.3 |
| C=C(C)O[C@@H]1O[C@@H]1C | 27.2 ± 0.3 |

---

| isomer | energy |
|---|---|
| CC(C)/C([SiH3])=C(\Cl)C(C)N | 0.0 |
| C/C(=C(\[SiH3])C(C)C)C(N)Cl | 2.1 ± 0.7 |
| C/C(=C/N)C([SiH3])(Cl)C(C)C | 2.5 ± 0.7 |